Ring closure (ring of 4), calculated barrier and reaction energy (electronic energies, gas phase; closed-shell steps only; from a machine-learned potential, ±2 kJ/mol)

(barrier, reaction energy; kJ/mol)
CN[C]C(F)C[B-]#[O+]>>C/[NH+]=C1/[B-](=O)CC1F  50  46
C=C=N/C(S)=C/OP>>C=C1N=C(S)C1OP  137  -3
C=CC(=S)SCN=C>>C=NCSC1=CCS1  152  45
C=NC(=C)CSCC>>CCSCC1=NCC1  169  4
CC/C=C/C(C)=C(\O)[SiH3]>>CC[C@@H]1C=C(C)[C@@]1(O)[SiH3]  219  47
CC#CC1NCO1>>CC1=[C-]C2OC[NH+]12  243  231